Computed barriers and reaction energies (gas phase, electronic energies; reactants and products apart; machine-learned potential, ±3 kJ/mol)

CP(C)/[CH:1]=[CH:2]/CCl.C[BH:3]C>>CP(C)[CH:1]([CH2:2]CCl)[B:3](C)C
broken B3–H4; formed C1–B3, C2–H4
activation energy 10 kJ/mol, ΔE = -143 kJ/mol

CP(C)/C=C/[CH2:1][Cl:2].C[BH:3]C>>CP(C)/C=C/[CH3:1].C[B:3](C)[Cl:2]
broken C1–Cl2, B3–H4; formed C1–H4, Cl2–B3
activation energy 171 kJ/mol, ΔE = -171 kJ/mol

* * *

C1OS[C:1]12[O:2][O:3]2.CO[NH:4]N>>C1OS[C:1]1=[O:2].CO[NH+:4](N)[O-:3]
broken C1–O3, O2–O3; formed O3–N4
activation energy 1 kJ/mol, ΔE = -183 kJ/mol

* * *

N#Cc1ccc(/C=[CH:1]/CCl)[cH:2]c1.O[CH:4]=[CH2:3]>>N#CC1=C[C@@H:2]2C(=C[C@H:1](CCl)[C@H:4](O)[CH2:3]2)C=C1
formed C1–C4, C2–C3
activation energy 134 kJ/mol, ΔE = -52 kJ/mol

* * *

N#C[C@@H](CS)C[C@:1](CO)([F:2])[SH:3]>>N#CC(CS)C[C:1](CO)=[S:3].[FH:2]
broken C1–F2, S3–H4; formed F2–H4
activation energy 189 kJ/mol, ΔE = 47 kJ/mol

N#C[C@@H](CS)C[C@:1](F)([SH:2])[CH2:3]O>>N#CC(CS)C[C:1](F)=[S:2].O[CH3:3]
broken C1–C3, S2–H4; formed C3–H4
activation energy 357 kJ/mol, ΔE = 93 kJ/mol